Isomers by computed energy, kJ/mol (gas phase, electronic energies; best shapes found; from a machine-learned potential, ±2 kJ/mol)

| isomer | energy |
|---|---|
| CNCNPC(C)(C)O | 0 |
| COPC(C)(C)NCN | 14 |
| COC(C)(C)PNCN | 30 |

| isomer | energy |
|---|---|
| CC1CC=NC(=O)C1 | 0 |
| CC(C)/C=C/N=C=O | 20 |
| C[C@H]1C[C@H](N=C=O)C1 | 43 |

| isomer | energy |
|---|---|
| N=CCCc1ccccc1 | 0 |
| N/C=C/Cc1ccccc1 | 9 |
| N[C@@H]1C[C@@H]1c1ccccc1 | 50 |
| C1=CCC2(C=C1)CCC=N2 | 82 |

| isomer | energy |
|---|---|
| Cc1nc(N)co1 | 0 |
| CC1=NC(=N)CO1 | 8 |
| C=C1N=C(N)CO1 | 43 |
| C=C1NC(=N)CO1 | 61 |
| C=C(N=C=N)OC | 140 |
| C=C=NC(N)C=O | 169 |
| C#C/N=C(/N)CO | 182 |